Calculated barriers for different R in [R]C1CS1 with cyclopentadiene (addition) (gas phase, electronic energies; relative to separate molecules; closed-shell steps only; lowest routes found; ±3 kJ/mol)

R = cyanomethyl: C1=CCC=C1.N#CCC1CS1 → N#CC[C@]1([C@@H]2C=CCC2)CS1

barrier, reaction energy (kJ/mol)
fluoro: 209, -99
cyanomethyl: 210, -93
oxiranyl: 215, -87
H: 222, -91
2-hydroxyethyl: 238, -89